Computed reactions and their energies (gas phase, no zero-point energy; products apart; closed-shell steps only)

reaction, reaction energy (kcal/mol)
O=C(CO)C(O)[N+](=O)[O-]>>O=CC(=O)CO.O=NO,+12.7 ± 0.6
O=C(CO)C(O)[N+](=O)[O-]>>O=C/C(O)=C\O.O=NO,+12.8 ± 0.6
O=C(CO)C(O)[N+](=O)[O-]>>O=NOC(O)C(=O)CO,-2.5 ± 0.6
O=C(CO)C(O)[N+](=O)[O-]>>O=C(CO)/C(O)=[N+](/[O-])O,+4.6 ± 0.7
O=C(CO)C(O)[N+](=O)[O-]>>O=[N+](O)C(O)/C([O-])=C/O,+40.7 ± 2.1
COC(=O)C(O)C(=O)CO>>CO[C@]1(O)OCC(=O)[C@@H]1O,+9.2 ± 0.4
COC(=O)C(O)C(=O)CO>>CO[C@]1(O)O/C(=C\O)[C@@H]1O,+33.1 ± 0.4
COC(=O)C(O)C(=O)CO>>CO[C@]1(O)O[C@H]1C(=O)CO,+31.7 ± 0.4
COC(=O)C(O)C(=O)CO>>CO.O=CC(=O)CO.[C-]#[O+],+35.5 ± 0.4
COC(=O)C(O)C(=O)CO>>CO/C(O)=C(\O)C(=O)CO,+9.6 ± 0.4
COC(=O)C(O)C(=O)CO>>COC(=O)/C(O)=C(\O)CO,+1.2 ± 0.4
COC(=O)C(O)C(=O)CO>>COC(=O)C(O)/C(O)=C\O,+9.3 ± 0.4
COC(=O)C(O)C(=O)CO>>C=O.COC(=O)CO.[C-]#[O+],+23.7 ± 0.4
COC(=O)C(O)C(=O)CO>>COC(=O)C=O.O=CCO,+24.7 ± 0.4
O=C(CO)C(O)c1cccs1>>O/C=C(/O)C(O)c1cccs1,+12.8 ± 0.8
O=C(CO)C(O)c1cccs1>>O=CC(=O)CO.c1ccsc1,+20.6 ± 0.8
O=C(CO)C(O)c1cccs1>>C=O.O=CC(O)c1cccs1,+25.6 ± 0.8
O=C(CO)C(O)c1ccc(C(F)(F)F)cc1>>CO.O=Cc1ccc(C(F)(F)F)cc1.[C-]#[O+],+21.1 ± 1.1
O=C(CO)C(O)c1ccc(C(F)(F)F)cc1>>FC(F)(F)c1ccccc1.O=CC(=O)CO,+21.2 ± 1.1
CC(=O)OC(O)C(=O)CO>>CC(=O)O.O=CC(=O)CO,+13.8 ± 0.4
CC(=O)OC(O)C(=O)CO>>C=C1O[C@H](O)[C@@](O)(CO)O1,+17.0 ± 0.4
CC(=O)OC(O)C(=O)CO>>CC(=O)OC(O)/C(O)=C\O,+8.3 ± 0.4
CC(=O)OC(O)C(=O)CO>>CC(=O)OC=O.O=CCO,+17.0 ± 0.4
COCC(O)C(=O)CO>>COC[C@H](O)[C@@]1(O)CO1,+18.9 ± 0.4
COCC(O)C(=O)CO>>COCC(O)/C(O)=C\O,+11.5 ± 0.4
COCC(O)C(=O)CO>>COC/C(O)=C(\O)CO,+11.2 ± 0.4
COCC(O)C(=O)CO>>CO/C=C\C(=O)CO.O,+10.5 ± 0.4
COCC(O)C(=O)CO>>COC(CO)C(=O)CO,+2.1 ± 0.4
COCC(O)C(=O)CO>>COCC=O.O=CCO,+23.6 ± 0.4
COCC(O)C(=O)CO>>C=O.COCC(O)C=O,+26.2 ± 0.4
O=C(CO)C(O)CO>>C=O.O/C=C(\O)CO,+29.7 ± 0.3
O=C(CO)C(O)CO>>O=CC(O)(CO)CO,+3.3 ± 0.3
O=C(CO)C(O)CO>>OC[C@]1(O)OC[C@H]1O,+11.7 ± 0.3
O=C(CO)C(O)CO>>OC[C@H](O)[C@]1(O)CO1,+17.5 ± 0.3
O=C(CO)C(O)CO>>OC[C@H](O)[C@@]1(O)CO1,+15.2 ± 0.3
O=C(CO)C(O)CO>>OC/C(O)=C(\O)CO,+10.8 ± 0.3
O=C(CO)C(O)CO>>O/C=C(/O)C(O)CO,+11.4 ± 0.3
O=C(CO)C(O)CO>>O.O=C(/C=C/O)CO,+5.9 ± 0.3
O=C(CO)C(O)CO>>CC(O)(O)C(=O)CO,-10.0 ± 0.3
O=C(CO)C(O)CO>>C=O.O=C(CO)CO,+21.5 ± 0.3
O=C(CO)C(O)CO>>CO.O=CC(=O)CO,+23.5 ± 0.3
O=C(CO)C(O)CO>>O=CCO.O=CCO,+20.1 ± 0.3
O=C(CO)C(O)CO>>C=O.O=CC(O)CO,+24.1 ± 0.3
CP(C)C(O)C(=O)CO>>CP(C)[C@H]1O[C@]1(O)CO,+18.8 ± 0.6
CP(C)C(O)C(=O)CO>>CP(C)/C(O)=C(\O)CO,+12.2 ± 0.6
CP(C)C(O)C(=O)CO>>CP(C)C(O)/C(O)=C\O,+15.8 ± 0.6
CP(C)C(O)C(=O)CO>>CO.CP(C)C=O.[C-]#[O+],+27.0 ± 0.6
CP(C)C(O)C(=O)CO>>CP(C)C=O.O=CCO,+24.0 ± 0.6